Calculated barriers for different R in [R]C#N with nitrone ([3+2] cycloaddition) (gas phase, electronic energies; relative to separate molecules; lowest routes found; from a machine-learned potential, ±0.03 eV)

R = ethyl: C=[N+](C)[O-].CCC#N → CCC1=NCN(C)O1

| R | barrier relative to R = H (eV) | reaction energy (eV) |
|---|---|---|
| difluoromethyl | -0.21 | -1.24 |
| carbamoyl | -0.20 | -1.22 |
| fluoromethyl | -0.13 | -1.13 |
| dimethylamino | -0.12 | -1.40 |
| chloromethyl | -0.11 | -1.15 |
| 2-furyl | -0.09 | -1.09 |
| 4-pyridyl | -0.08 | -1.12 |
| 4-(trifluoromethyl)phenyl | -0.07 | -1.12 |
| phenoxy | -0.05 | -1.49 |
| H | 0.00 | -1.03 |
| tert-butyl | 0.01 | -1.00 |
| cyclobutyl | 0.02 | -0.99 |
| allyl | 0.02 | -1.00 |
| ethyl | 0.03 | -0.99 |
| isopropyl | 0.04 | -1.01 |
| trimethylsilyl | 0.06 | -0.59 |
| propynyl | 0.08 | -0.88 |
(R = H: 0.60 eV)